Computed reactions, easiest found (gas phase, no zero-point energy; reactants and products apart; ±0.4 kcal/mol)

**CCC(Cl)O/C(C)=C\Br**

| product | reaction energy (kcal/mol) | barrier (kcal/mol) | kind |
|---|---|---|---|
| C/C=C\Cl.CC(=O)CBr | 6.3 | 50.7 |  |

**F.N#CCCN**

| product | reaction energy (kcal/mol) | barrier (kcal/mol) | kind |
|---|---|---|---|
| N=C(F)CCN | -2.9 | 44.5 | addition |
| C=N.CC#N.F | 21.2 | 60.0 |  |